Isomers by computed energy, kJ/mol (electronic energies, gas phase; best shapes found; machine-learned potential, ±3 kJ/mol)

isomer,energy
C/C(=C\C(=S)Cl)NC=O,0
CC1=NCOC1C(=S)Cl,45
C=C1NCOC1C(=S)Cl,97
C=NC(=C)C(O)C(=S)Cl,128
C=C1NCOC1[C]SCl,211
[S-][C@@]1(Cl)CC2=[NH+]CO[C@H]21,265

isomer,energy
CO[C@@H](O)[C@@H](O)NN,0
CO[C@@H](O)[C@H](N)NO,40
CO[C@@H](O)[C@H]([NH3+])[N-]O,229

isomer,energy
CCC1C=CC=NC1,0
CCN1C=CC=CC1,22
C=C/C=C\C=N\CC,70
C/C=[N+]1/[CH-]C=CCC1,134

isomer,energy
FC(F)(F)C1C=CC=NC1,0
FC(F)(F)N1C=CC=CC1,9
C=C/C=C\C=N\C(F)(F)F,60
FC(F)(F)[N+]1=CCC=C[CH-]1,132